Computed activation energies (gas phase, electronic energies; from a machine-learned potential, ±2 kcal/mol)

reactant: C[N:1]1C(C(=S)N=O)=C[CH2:2]1
product: C/[N:1]=C(/C=[CH2:2])C(=S)N=O
bonds: broken N1–C2
barrier: 32.1 kcal/mol

reactant: O=N[C:4]([C:3]1=[CH:2]CN1[CH3:1])=[S:5]
product: O=N[C@:4]12[C@@H:2]3CN([CH2:1][S:5]1)[C@@H:3]32
bonds: broken C1–H6; formed C1–S5, C2–C4, C3–H6
barrier: 82.8 kcal/mol

reactant: O=NC(=S)C1=C[CH2:3][N:2]1[CH3:1]
product: O=NC(=S)C1=C[CH:3]=[N:2]1.[CH4:1]
bonds: broken C1–N2, C3–H4; formed C1–H4
barrier: 87.5 kcal/mol